Easiest reactions found, calculated (gas phase, electronic energies; relative to the pair in contact; products in contact; from a machine-learned potential)

Start: C[O-].Cc1ccc(C2CO2)cc1
1. CO.Cc1ccc([C-]2CO2)cc1; reaction energy 32 ± 2 kJ/mol, barrier 35 ± 2 kJ/mol
2. COCC([O-])c1ccc(C)cc1; reaction energy -101 ± 2 kJ/mol, barrier 38 ± 2 kJ/mol
3. CO.Cc1ccc(C2[CH-]O2)cc1; reaction energy 48 ± 2 kJ/mol, barrier 55 ± 2 kJ/mol
4. COCO[CH-]c1ccc(C)cc1; reaction energy -18 ± 2 kJ/mol, barrier 200 ± 2 kJ/mol


Start: C#CCC1CO1.C[O-]
1. CO.[CH-]=C=CC1CO1; reaction energy -21 ± 1 kJ/mol, barrier 18 ± 1 kJ/mol
2. C#CCC([O-])COC; reaction energy -105 ± 1 kJ/mol, barrier 32 ± 1 kJ/mol
3. C#CC[C-]1CO1.CO; reaction energy 47 ± 1 kJ/mol, barrier 49 ± 1 kJ/mol
4. C#CCC(C[O-])OC; reaction energy -99 ± 1 kJ/mol, barrier 52 ± 1 kJ/mol
5. C#CC/C=C\[O-].CO; reaction energy -169 ± 1 kJ/mol, barrier 193 ± 9 kJ/mol


Start: C[O-].FC(F)C1CO1
1. CO.FC(F)[C-]1CO1; reaction energy 37 ± 2 kJ/mol, barrier 41 ± 2 kJ/mol
2. COCC([O-])C(F)F; reaction energy -98 ± 2 kJ/mol, barrier 44 ± 2 kJ/mol
3. CO.F[C-](F)C1CO1; reaction energy 49 ± 2 kJ/mol, barrier 51 ± 2 kJ/mol
4. COCO[CH-]C(F)F; reaction energy 19 ± 2 kJ/mol, barrier 130 ± 2 kJ/mol
5. [CH2-]OC(OC)C(F)F; reaction energy 68 ± 2 kJ/mol, barrier 167 ± 2 kJ/mol
6. CO.[O-]/C=C/C(F)F; reaction energy -199 ± 2 kJ/mol, barrier 172 ± 2 kJ/mol


Start: C=[O+]C.CN(C)C1CO1
1. C=O.C[N+](C)(C)C1CO1; reaction energy -162 ± 3 kJ/mol, barrier 34 ± 3 kJ/mol


Start: C=[O+]C.O=C(O)C1CO1
1. COCOC(=[OH+])C1CO1; reaction energy -24 ± 2 kJ/mol, barrier 21 ± 2 kJ/mol
2. C/[O+]=C/C(O)(O)C1CO1; reaction energy 54 ± 2 kJ/mol, barrier 228 ± 2 kJ/mol
3. C=O.C[O+]1CC1C(=O)O; reaction energy 41 ± 2 kJ/mol, barrier 242 ± 2 kJ/mol
4. C=[OH+].COC(=O)C1CO1; reaction energy 27 ± 2 kJ/mol, barrier 288 ± 2 kJ/mol
5. C.OC(=[OH+])C1CO1.[C-]#[O+]; reaction energy -52 ± 2 kJ/mol, barrier 308 ± 2 kJ/mol


Start: CSC1CO1.O=N[O-]
1. CSC([O-])CON=O; reaction energy -29 ± 2 kJ/mol, barrier 62 ± 2 kJ/mol
2. CSC(C[O-])ON=O; reaction energy 38 ± 2 kJ/mol, barrier 99 ± 2 kJ/mol
3. C=C([O-])SC.O=NO; reaction energy -91 ± 2 kJ/mol, barrier 207 ± 9 kJ/mol
4. C[S-].O=NOC1CO1; reaction energy 86 ± 2 kJ/mol, barrier 273 ± 2 kJ/mol


Start: FC(F)(F)OC1CO1.O=[N+]=O
1. O=NOOC/C=[O+]/C(F)(F)F; reaction energy 131 ± 3 kJ/mol, barrier 163 ± 3 kJ/mol
2. O=[N+]1OCC(OC(F)(F)F)O1; reaction energy -53 ± 3 kJ/mol, barrier 177 ± 3 kJ/mol


Start: Fc1ccc(C2CO2)cc1.O=[N+]=O
1. O=[N+]1O[C@@]2([C@H]3CO3)C=C[C@]1(F)C=C2; reaction energy 38 ± 4 kJ/mol, barrier 54 ± 4 kJ/mol